Loss of isocyanic acid, calculated barrier (gas phase, electronic energies; closed-shell steps only; ±0.6 kcal/mol)

barrier in kcal/mol
NC(=O)C1C=CNC=C1 | C1=CCNC=C1.N=C=O | 69.8
N#COC1=C(C(=N)O)C1 | N=C(O)C1=C=C1.N=C=O | 65.4
C/C(=C/F)C(=O)OC=N | CC(=C=O)CF.N=C=O | 61.5
NC(=O)C1C=CNC=C1 | C1=CNC=CC1.N=C=O | 85.6
C[C@]1(C(N)=O)C(=C=N)C[C@H]1N | C[C@@H]1C(=C=N)C[C@H]1N.N=C=O | 88.2
N#COC1=C(C(=N)O)C1 | N#COC1=CC1.N=C=O | 75.5